Lowest calculated barriers found (gas phase, no zero-point energy; reactants and products apart; closed-shell steps only; from a machine-learned potential)

From FC1C=CO1.N/C=C(\F)CO
  N=C[C@@](F)(CO)[C@@H]1C[C@@H](F)O1   activation energy 23.4 ± 0.8 kcal/mol, energy change -42.1 ± 0.8 kcal/mol
  N=C[C@@](F)(CO)[C@H]1C[C@H](F)O1   activation energy 27.9 ± 0.8 kcal/mol, energy change -40.1 ± 0.8 kcal/mol
  N[C@@H](/C(F)=C\O)[C@H]1CO[C@H]1F   activation energy 35.0 ± 0.8 kcal/mol, energy change -33.3 ± 0.8 kcal/mol
  OC/C(F)=C/N[C@@H]1C[C@@H](F)O1   activation energy 41.6 ± 0.8 kcal/mol, energy change -36.0 ± 0.8 kcal/mol

From CC/C=N/CC(=O)P
  CC/C=[NH+]/CC([O-])=P   activation energy 30.2 ± 0.6 kcal/mol, energy change 27.8 ± 0.6 kcal/mol
  CCC1NCC(=O)P1   activation energy 31.1 ± 0.6 kcal/mol, energy change -12.2 ± 0.6 kcal/mol
  CC/C=N/C.O=C=P   activation energy 78.0 ± 0.6 kcal/mol, energy change 11.8 ± 0.6 kcal/mol

From C=CC(=N)/C(C)=C(/C)N
  C=C/C(N)=C(\C)C(C)=N   activation energy 30.3 ± 0.7 kcal/mol, energy change -1.5 ± 0.6 kcal/mol
  CC(=N)[C@@]1(C)C(=N)[C@H]1C   activation energy 51.6 ± 0.6 kcal/mol, energy change 23.1 ± 0.6 kcal/mol
  C/C=C(/C)N.C=CC#N   activation energy 73.9 ± 0.6 kcal/mol, energy change 13.9 ± 0.6 kcal/mol

From CCOC(=S)SC(C)C
  C=C.CC(C)SC(=O)S   activation energy 46.0 ± 0.6 kcal/mol, energy change 14.4 ± 0.6 kcal/mol
  C=CC.CCOC(=S)S   activation energy 47.5 ± 0.6 kcal/mol, energy change 26.4 ± 0.6 kcal/mol
  C=C.CC(C)SC(O)=S   activation energy 65.9 ± 0.6 kcal/mol, energy change 19.6 ± 0.6 kcal/mol
  CC(C)S[C]S.CC=O   activation energy 70.2 ± 0.6 kcal/mol, energy change 52.6 ± 0.6 kcal/mol
  CC(C)SC=S.CC=O   activation energy 77.5 ± 0.6 kcal/mol, energy change 19.8 ± 0.6 kcal/mol

From C=C1[C@@H](C)CNO[C@@]1(C)F
  C/C(F)=C(/C)C(C)CN=O   activation energy 54.9 ± 0.7 kcal/mol, energy change 20.5 ± 0.7 kcal/mol
  C=C([C@@H](C)C=N)[C@@](C)(O)F   activation energy 66.7 ± 2.2 kcal/mol, energy change -26.8 ± 0.7 kcal/mol
  C=C(C(C)=O)C(C)C=N.F   activation energy 69.3 ± 0.7 kcal/mol, energy change -20.6 ± 0.7 kcal/mol
  C=C(C)C(=C)C(C)(F)ON   activation energy 72.4 ± 0.7 kcal/mol, energy change 14.5 ± 0.7 kcal/mol
  C[C@H]1CN2O[C@@](C)(F)[C@]12C   activation energy 87.7 ± 0.7 kcal/mol, energy change 19.4 ± 0.7 kcal/mol

From C1=COPO1.Cc1o[nH][nH]sc1F
  C=C1ONNS[C@@]1(F)[C@H]1COPO1   activation energy 39.3 ± 0.9 kcal/mol, energy change -35.5 ± 0.9 kcal/mol
  Cc1o[nH]n(C2COPO2)sc1F   activation energy 47.4 ± 0.9 kcal/mol, energy change -33.6 ± 0.9 kcal/mol

From CC(=O)C[SiH2]Cc1ccc(N)cc1
  C[C@@]1(O)C[SiH2]C=C2C=CC(N)=C[C@@H]21   activation energy 57.1 ± 0.9 kcal/mol, energy change 27.5 ± 0.9 kcal/mol
  CC(=O)C[SiH2]CC1=CCC(=N)C=C1   activation energy 83.0 ± 0.9 kcal/mol, energy change 27.2 ± 0.9 kcal/mol

From BCC1=CN1C.C#CN=C=S
  C[N+]12C=C1C[BH2-]C=C=NC2=S   activation energy 0.4 ± 0.8 kcal/mol, energy change -34.3 ± 0.8 kcal/mol

From CCC(O)(C(C)=O)C(C)C
  C=C(O)C(O)(CC)C(C)C   activation energy 70.1 ± 0.4 kcal/mol, energy change 15.8 ± 0.4 kcal/mol
  CCC.CCC(=O)C(C)=O   activation energy 92.3 ± 0.4 kcal/mol, energy change 16.2 ± 0.4 kcal/mol
  CC.CC(=O)C(=O)C(C)C   activation energy 96.4 ± 0.4 kcal/mol, energy change 15.6 ± 0.4 kcal/mol

From C1=C(N2CN2)C1.CC(C)=NSN
  CC1(C)NCN=C2CC2N1SN   activation energy 25.0 ± 2.2 kcal/mol, energy change -70.1 ± 0.8 kcal/mol

From C=C(O)CN(C)C(C)O
  C=C(O)CNC.CC=O   activation energy 37.9 ± 0.6 kcal/mol, energy change 13.4 ± 0.6 kcal/mol
  CC(=O)CN(C)C(C)O   activation energy 58.9 ± 0.6 kcal/mol, energy change -11.3 ± 0.6 kcal/mol
  C=C(C)O.C=NC(C)O   activation energy 59.8 ± 0.6 kcal/mol, energy change 11.6 ± 0.6 kcal/mol
  CN1C[C@@](C)(O)C[C@@H]1O   activation energy 76.7 ± 2.1 kcal/mol, energy change -17.3 ± 0.6 kcal/mol
  C=C=O.CC(O)N(C)C   activation energy 90.6 ± 0.6 kcal/mol, energy change 15.7 ± 0.6 kcal/mol

From N#C[C@@H]1CC[C@H]2C[C@]21CS
  N=C1SC[C@@]23C[C@@H]2CC[C@@H]13   activation energy 61.1 ± 0.7 kcal/mol, energy change -3.2 ± 0.7 kcal/mol
  N#C[C@@H]1CCCC[C@@]12CS2   activation energy 61.5 ± 0.7 kcal/mol, energy change -12.3 ± 0.7 kcal/mol
  N=C=CCCC1C/C1=C\S   activation energy 79.2 ± 0.7 kcal/mol, energy change 56.0 ± 0.7 kcal/mol
  CC1CCC(C#N)=C1CS   activation energy 89.2 ± 0.7 kcal/mol, energy change -9.8 ± 0.7 kcal/mol